Calculated barriers (gas phase, electronic energies; from a machine-learned potential, ±0.5 kcal/mol)

reaction, barrier (kcal/mol)
O/N=C1\BC(F)=C1 >> N#C/C=C(/F)BO  37.7
O/N=C1\BC(F)=C1 >> N#CB1C=C1F.O  79.6
O/N=C1\BC(F)=C1 >> O/N=C1\B2[C@H](F)[C@@H]21  83.0